Computed reactions, easiest found (electronic energies, gas phase; products apart; from a machine-learned potential)

reactant: CC#COC1=CN1
product: CC1=CC(=N)O[C]1
barrier: 10.4 ± 2.1 kcal/mol
reaction energy: -74.0 ± 0.5 kcal/mol

reactant: CC#COC1=CN1
product: CC#CO[C]C=N
barrier: 20.6 ± 0.5 kcal/mol
reaction energy: -6.0 ± 0.5 kcal/mol

reactant: CC#COC1=CN1
product: C/C=[C-]/[O+]=C1C=N/1
barrier: 40.0 ± 0.6 kcal/mol
reaction energy: 11.4 ± 2.1 kcal/mol

reactant: N=C(N)/C(=C\O)NN
product: NNC(C=O)=C(N)N
barrier: 3.4 ± 0.6 kcal/mol
reaction energy: -3.0 ± 0.6 kcal/mol

reactant: N=C(N)/C(=C\O)NN
product: N=C(N)C(=N)C(N)O
barrier: 44.0 ± 2.1 kcal/mol
reaction energy: -26.0 ± 0.6 kcal/mol

reactant: N=C(N)/C(=C\O)NN
product: N=C(N)/C(CO)=N\N
barrier: 63.6 ± 0.6 kcal/mol
reaction energy: -2.1 ± 0.6 kcal/mol

reactant: N=C(N)/C(=C\O)NN
product: N.N#C/C(=C\O)NN
barrier: 65.8 ± 0.6 kcal/mol
reaction energy: 21.2 ± 0.6 kcal/mol